Isomers by computed energy, kcal/mol (electronic energies, gas phase; best shapes found)

isomer,energy
NC1=N[C@@](F)(C(=O)F)N[C@@H]1S,0.0
N[C@@]1(/N=C(/F)C(=O)F)N[C@H]1S,43.6 ± 0.8
N[C@@]1(/N=C(/F)C(=O)F)N[C@@H]1S,44.5 ± 0.8
NC1=C(S)NOC(F)C(F)=N1,63.9 ± 0.8
NC1=CNOC(F)(S)C(F)=N1,69.2 ± 0.8
NC1=NC(F)=C(F)ONC1S,73.2 ± 0.8

isomer,energy
[NH2+]=C1C=CC(=CCC2CC2)C=C1,0.0
Nc1ccc(C2C[CH+]CC2)cc1,17.7 ± 2.2
N=C1C=CC(CCC2CC2)=C[CH+]1,42.2 ± 0.8
N=C1C=C/C(=C\CC2CC2)[CH+]C1,52.8 ± 0.9